Computed activation energies (electronic energies, gas phase; relative to separate molecules; closed-shell steps only; from a machine-learned potential)

Reactant: C1=NOC[SiH2]1.O=C=NN1CC1
Product: [O-]/C=N/[N+]1([SiH]2C=NOC2)CC1
Barrier: 22 ± 3 kJ/mol

Reactant: C1=NOC[SiH2]1.O=C=NN1CC1
Product: O=C(NN1CC1)N1C=[SiH]CO1
Barrier: 221 ± 4 kJ/mol

Reactant: N#COC1=NS[C@H]2CC[C@H]2S1
Product: N#CO/C(S)=N/SC1C=CC1
Barrier: 300 ± 4 kJ/mol

Reactant: N#COC1=NS[C@H]2CC[C@H]2S1
Product: N#CO/C(=N/S)SC1C=CC1
Barrier: 342 ± 3 kJ/mol

Reactant: C=C(C=O)/C=C/[Si](C)(C)C
Product: C[Si](C)(C)C1C=C(C=O)C1
Barrier: 183 ± 3 kJ/mol

Reactant: C=C(C=O)/C=C/[Si](C)(C)C
Product: CC(=C=O)/C=C/[Si](C)(C)C
Barrier: 301 ± 3 kJ/mol

Reactant: C=C(C=O)/C=C/[Si](C)(C)C
Product: C#C[Si](C)(C)C.C=C=CO
Barrier: 319 ± 3 kJ/mol

Reactant: C=C(C=O)/C=C/[Si](C)(C)C
Product: C/C(C=O)=C/C1C[Si]1(C)C
Barrier: 341 ± 9 kJ/mol

Reactant: C=C(C=O)/C=C/[Si](C)(C)C
Product: C#C/C=C/[Si](C)(C)C.[C-]#[O+].[H][H]
Barrier: 385 ± 3 kJ/mol

Reactant: C=C(C=O)/C=C/[Si](C)(C)C
Product: C=C=C=C[Si](C)(C)C.C=O
Barrier: 400 ± 3 kJ/mol

Reactant: OCOCC1CS1
Product: C=O.OCC1CS1
Barrier: 204 ± 2 kJ/mol

Reactant: OCOCC1CS1
Product: OCOC/C=C/S
Barrier: 244 ± 9 kJ/mol

Reactant: OCOCC1CS1
Product: C=C(S)COCO
Barrier: 252 ± 9 kJ/mol

Reactant: OCOCC1CS1
Product: OCOC/C=C\S
Barrier: 258 ± 9 kJ/mol

Reactant: OCOCC1CS1
Product: OCO/C=C/CS
Barrier: 263 ± 2 kJ/mol

Reactant: C/C=C(\F)C(C)(Br)OC
Product: Br.C=C/C(F)=C(/C)OC
Barrier: 165 ± 3 kJ/mol

Reactant: C/C=C(\F)C(C)(Br)OC
Product: C=O.CC/C(F)=C(/C)Br
Barrier: 225 ± 3 kJ/mol

Reactant: C/C=C(\F)C(C)(Br)OC
Product: C/C=C(\F)C(CBr)OC
Barrier: 261 ± 3 kJ/mol

Reactant: C/C=C(\F)C(C)(Br)OC
Product: C/C=C(\F)C(C)=O.CBr
Barrier: 278 ± 3 kJ/mol

Reactant: C/C=C(\F)C(C)(Br)OC
Product: C=C(Br)/C(F)=C/C.CO
Barrier: 313 ± 3 kJ/mol

Reactant: C[C@H]1OC[C@@H]2C[C@]2(CF)O1
Product: C=COC[C@@H]1C[C@@]1(O)CF
Barrier: 260 ± 3 kJ/mol

Reactant: C[C@H]1OC[C@@H]2C[C@]2(CF)O1
Product: C=CO[C@@]1(CF)C[C@H]1CO
Barrier: 282 ± 3 kJ/mol

Reactant: C[C@H]1OC[C@@H]2C[C@]2(CF)O1
Product: C=C1O[C@@H](C)OC[C@@H]1CF
Barrier: 310 ± 3 kJ/mol

Reactant: C[C@H]1OC[C@@H]2C[C@]2(CF)O1
Product: C[C@H]1C[C@H](C(=O)CF)CO1
Barrier: 340 ± 3 kJ/mol

Reactant: C[C@H]1OC[C@@H]2C[C@]2(CF)O1
Product: C[C@H](O)OC[C@@H]1C=C1CF
Barrier: 347 ± 3 kJ/mol

Reactant: C[C@H]1OC[C@@H]2C[C@]2(CF)O1
Product: C[C@H]1OCC=C[C@@H](CF)O1
Barrier: 420 ± 3 kJ/mol

Reactant: C=CC(CN)OC(=O)CCN
Product: NC/C=C/COC(=O)CCN
Barrier: 200 ± 3 kJ/mol

Reactant: C=CC(CN)OC(=O)CCN
Product: NC/C=C\COC(=O)CCN
Barrier: 210 ± 3 kJ/mol

Reactant: C=CC(CN)OC(=O)CCN
Product: C=C/C=C/N.NCCC(=O)O
Barrier: 224 ± 3 kJ/mol

Reactant: C=CC(CN)OC(=O)CCN
Product: C=C=CCN.NCCC(=O)O
Barrier: 265 ± 3 kJ/mol

Reactant: C=CC(CN)OC(=O)CCN
Product: C/C=C(/CN)OC(=O)CCN
Barrier: 281 ± 3 kJ/mol

Reactant: C=CC(CN)OC(=O)CCN
Product: C=CC(O)CN.NCC=C=O
Barrier: 332 ± 3 kJ/mol

Reactant: C=CC(CN)OC(=O)CCN
Product: C=CC(CN)OC(C)=O.C=N
Barrier: 343 ± 9 kJ/mol

Reactant: C=CC(CN)OC(=O)CCN
Product: C=CCOC(=O)CCN.C=N
Barrier: 445 ± 3 kJ/mol

Reactant: CC1=COC12CC2
Product: CC(C=O)=C1CC1
Barrier: 137 ± 1 kJ/mol

Reactant: CC1=COC12CC2
Product: CC1[C]OC12CC2
Barrier: 259 ± 1 kJ/mol

Reactant: CC1=COC12CC2
Product: C#CC.O=C1CC1
Barrier: 328 ± 2 kJ/mol

Reactant: C=C(/C=C/c1ccccc1)S(C)=O
Product: C=C(/C=C/c1ccccc1)[S+]([CH2-])O
Barrier: 220 ± 4 kJ/mol

Reactant: C=C(/C=C/c1ccccc1)S(C)=O
Product: C[S+](O)C1=C([CH-]c2ccccc2)C1
Barrier: 372 ± 4 kJ/mol

Reactant: C=C(/C=C/c1ccc(N)cc1)CC(=O)O
Product: C=C(C)/C=C/c1ccc(N)cc1.O=C=O
Barrier: 325 ± 4 kJ/mol

Reactant: O=C=C(CO)C(=O)O
Product: C=O.O=C=C=C(O)O
Barrier: 177 ± 1 kJ/mol

Reactant: O=C=C(CO)C(=O)O
Product: O=C=CCO.O=C=O
Barrier: 243 ± 2 kJ/mol

Reactant: O=C=C(CO)C(=O)O
Product: O=C=O.OC#CCO
Barrier: 255 ± 2 kJ/mol

Reactant: O=C=C(CO)C(=O)O
Product: C=O.O=C(O)C#CO
Barrier: 255 ± 1 kJ/mol

Reactant: O=C=C(CO)C(=O)O
Product: O=C(O)C1COC1=O
Barrier: 302 ± 1 kJ/mol

Reactant: O=C=C(CO)C(=O)O
Product: C=O.O=C=CC(=O)O
Barrier: 311 ± 2 kJ/mol

Reactant: O=C=C(CO)C(=O)O
Product: O=C(O)C1=C(O)OC1
Barrier: 317 ± 2 kJ/mol

Reactant: CC#CC1(N[SiH3])CO1
Product: CC#CC(=N)CO[SiH3]
Barrier: 65 ± 2 kJ/mol

Reactant: CC#CC1(N[SiH3])CO1
Product: CC#C/C(CO)=N\[SiH3]
Barrier: 117 ± 2 kJ/mol

Reactant: CC#CC1(N[SiH3])CO1
Product: C=C=C=C(CO)N[SiH3]
Barrier: 193 ± 2 kJ/mol